Lowest calculated barriers found (gas phase, no zero-point energy; reactants and products apart; closed-shell steps only)

Reactions of O=C1ON=C(CF)NC1O

| product | barrier (kJ/mol) | reaction energy (kJ/mol) |
|---|---|---|
| O[C@]12ON=C(CF)N[C@H]1O2 | 188 ± 3 | 109 ± 3 |
| O.O=c1cnc(CF)no1 | 235 ± 3 | 68 ± 3 |
| N/C(CF)=N\OC(=O)C=O | 239 ± 3 | 24 ± 3 |
| O=C1ON/C(=C/F)NC1O | 260 ± 3 | 76 ± 3 |
| O=C1O/C(=N/CF)NC1O | 278 ± 3 | -147 ± 3 |
| OC1=C(O)ON=C(CF)N1 | 314 ± 3 | 105 ± 3 |
| O=CC(O)/N=C(/CF)N=O | 427 ± 3 | 208 ± 9 |

Reactions of C1=CCCNN=1.O=C(F)C1NO1

| product | barrier (kJ/mol) | reaction energy (kJ/mol) |
|---|---|---|
| F.O=C(C1NO1)N1CCC=C=N1 | 113 ± 4 | -56 ± 4 |
| O[C@](F)(C1=NNCC=C1)[C@@H]1NO1 | 141 ± 4 | -247 ± 4 |

Reactions of C=CN1N2CN12.COC(=O)CBr

| product | barrier (kJ/mol) | reaction energy (kJ/mol) |
|---|---|---|
| CO/C(=C/Br)OCCN1N2CN12 | 216 ± 4 | 49 ± 4 |

Reactions of C=C/C(S)=C(/N)F

| product | barrier (kJ/mol) | reaction energy (kJ/mol) |
|---|---|---|
| C/C=C(\[S-])C(=[NH2+])F | 149 ± 2 | 30 ± 2 |
| C=CC(S)C(=N)F | 181 ± 2 | 5 ± 2 |
| NC1(F)CC=C1S | 194 ± 2 | 34 ± 2 |
| C=CC(S)=C=N.F | 258 ± 2 | 100 ± 2 |
| C=CC(=S)C(=N)F.[H][H] | 261 ± 2 | 134 ± 2 |

Reactions of C=C1[C@H](S)C(=S)C(=O)[C@]1(C)N

| product | barrier (kJ/mol) | reaction energy (kJ/mol) |
|---|---|---|
| C[C@@]12S[C@@H]1C(=S)C(=O)[C@]2(C)N | 198 ± 4 | -51 ± 3 |
| C=C(C=S)C(C)(N)C(O)=C=S | 243 ± 3 | 139 ± 3 |
| C=C1C(=C)C(S)C(=S)C1=O.N | 287 ± 3 | 59 ± 3 |

Reactions of N=C1CCN2CC2C1

| product | barrier (kJ/mol) | reaction energy (kJ/mol) |
|---|---|---|
| CC1=NCCC(=N)C1 | 253 ± 9 | -104 ± 2 |
| NC1=CCN2CC2C1 | 276 ± 2 | -1 ± 2 |
| N=C1C=CCNCC1 | 283 ± 9 | -46 ± 2 |
| C=C1CCN=CCN1 | 286 ± 9 | -24 ± 2 |
| C=C(N)CCN1C=C1 | 357 ± 3 | 253 ± 2 |
| CC1CN1CCC#N | 413 ± 2 | -17 ± 2 |

Reactions of C1=NC2=NCCC2O1

| product | barrier (kJ/mol) | reaction energy (kJ/mol) |
|---|---|---|
| O=C/N=C1\C2CCN12 | 220 ± 2 | 204 ± 2 |
| c1nc(N2CC2)co1 | 267 ± 9 | 76 ± 2 |
| O/C=N\C1=NCC=C1 | 277 ± 2 | -51 ± 2 |
| [C-]#[N+]C1=NCCC1O | 282 ± 2 | 67 ± 2 |
| C1=NC2=[NH+][CH-]CC2O1 | 336 ± 2 | 153 ± 2 |
| C1=N[C@H]2N3CC[C@]23O1 | 353 ± 9 | 149 ± 2 |
| C=NC1=NCCC1=O | 359 ± 2 | 13 ± 2 |
| C1=NC2=NCOC2C1 | 373 ± 2 | 35 ± 2 |

Reactions of C=C(CC)C(O)(Cl)N(S)C=N

| product | barrier (kJ/mol) | reaction energy (kJ/mol) |
|---|---|---|
| C=C(CC)C(=O)N(S)C=N.Cl | 76 ± 3 | -8 ± 3 |
| CC/C(CN/C=N/S)=C(\O)Cl | 155 ± 3 | -7 ± 3 |
| C=C(CC)C(=O)Cl.N/C=N\S | 184 ± 3 | -18 ± 3 |
| CC/C(C)=C(/O)Cl.N=C=NS | 259 ± 3 | 72 ± 3 |